Calculated reaction energies (gas phase, no zero-point energy; relative to the pair in contact; products in contact; machine-learned potential, ±0.6 kcal/mol)

**C=[N+]([O-])[O-].CC(=O)CO**
* C=C([O-])CO.C[N+](=O)[O-], ΔE = 4.2 kcal/mol  (hydrogen transfer between molecules)
* C/C([O-])=C/O.C[N+](=O)[O-], ΔE = 6.6 kcal/mol  (hydrogen transfer between molecules)
* CC([O-])(O)CC[N+](=O)[O-], ΔE = -7.5 kcal/mol